[R]C=CCCl with hydrogen cyanide (addition): computed barriers for 6 substituents R (electronic energies, gas phase; relative to separate molecules; lowest routes found; from a machine-learned potential, ±0.6 kcal/mol)

R = isopropenyl: C#N.C=C(C)/C=C/CCl → C=C(C)C(C=N)/C=C/Cl

barrier, kcal/mol
C#N.ClC/C=C/c1ccncc1 → N=CC(/C=C/Cl)c1ccncc1: 37
C#N.FC/C=C/CCl → N=CC(/C=C/Cl)CF: 37
C#CC/C=C/CCl.C#N → C#CCC(C=N)/C=C/Cl: 37
C#N.C=C(C)/C=C/CCl → C=C(C)C(C=N)/C=C/Cl: 40
C#N.C=CCCl → N=CC/C=C\Cl: 36
C#N.C=CC/C=C/CCl → C=CCC(C=N)/C=C/Cl: 37